Isomers, calculated energies in eV (gas phase, electronic energies; best shapes found; machine-learned potential)

| isomer | energy |
|---|---|
| C/C=C(/Br)C(F)(F)CC | 0.00 |
| CC/C(=C(\F)Br)C(C)F | 0.36 ± 0.03 |
| CC[C@@]1(F)[C@@H](C)[C@]1(F)Br | 0.82 ± 0.03 |

| isomer | energy |
|---|---|
| CCC(C)(C)NC(C)=O | 0.00 |
| CCC(C)(C)OC(C)=N | 0.69 ± 0.03 |
| CC[C@@]1(C)C[C@@](C)(O)N1 | 1.12 ± 0.03 |

| isomer | energy |
|---|---|
| C=C1C=[C-][N+](N)=C1 | 0.00 |
| C#C[N+](=N)[CH-]C=C | 0.67 ± 0.02 |
| C#CN(N)C=C=C | 0.71 ± 0.02 |

| isomer | energy |
|---|---|
| CONC(=O)CC(C)=O | 0.00 |
| CONC(=O)/C=C(\C)O | 0.37 ± 0.03 |
| C=C(O)/C=C(\O)NOC | 1.08 ± 0.03 |

| isomer | energy |
|---|---|
| CC(C)C[SiH2]Cl | 0.00 |
| CC(C)(C)[SiH2]Cl | 0.04 ± 0.02 |
| C[SiH2]C(C)(C)Cl | 1.17 ± 0.02 |

| isomer | energy |
|---|---|
| CC(C)/C=C1/CCN=C1F | 0.00 |
| CC(C)CC1=C(F)N=CC1 | 0.09 ± 0.03 |
| CC(C)[C@@H]1[C@H]2CC=N[C@]21F | 0.58 ± 0.03 |
| C/C=N\C(F)=C=CC(C)C | 1.71 ± 0.03 |
| C=N/C(F)=C1\CC1C(C)C | 1.77 ± 0.03 |

| isomer | energy |
|---|---|
| C/C(N)=C/C=O | 0.00 |
| C/C(N)=C\C=O | 0.29 ± 0.02 |
| CC(=N)/C=C/O | 0.64 ± 0.02 |
| CC(N)=C=CO | 1.53 ± 0.02 |
| CC([NH3+])=C=C[O-] | 3.03 ± 0.02 |

| isomer | energy |
|---|---|
| CCC(=O)/C(CS)=N/C | 0.00 |
| CCC(=O)C1CSN1C | 0.80 ± 0.03 |
| CC/C(O)=C1/CSN1C | 1.33 ± 0.03 |
| C=C(C(=[OH+])CC)N(C)[S-] | 2.12 ± 0.09 |
| CCC(=[OH+])/C(C[S-])=N/C | 2.27 ± 0.09 |

| isomer | energy |
|---|---|
| C=C[C@@H](F)[C@@H](Cl)OC | 0.00 |
| COC/C(F)=C/CCl | 0.10 ± 0.02 |
| C=CC(F)(Cl)COC | 0.11 ± 0.02 |

| isomer | energy |
|---|---|
| CC1CC=C(C(=O)C#N)O1 | 0.00 |
| C=CC/C=C(\O)C(=O)C#N | 0.32 ± 0.03 |
| C[C@@H]1C[C@@H]1C(=O)C(=O)C#N | 0.45 ± 0.03 |
| C=C/C=C/C(O)=C(\[O-])C#[NH+] | 2.54 ± 0.09 |